Isomers by computed energy, kcal/mol (gas phase, electronic energies; best shapes found)

FC1=C=NC=CS1  0.0
FC#C/N=C\C=S  19.0 ± 0.5
FC1=C2N=CC2S1  20.3 ± 0.5
F[S+]1C#C[N-]C=C1  29.8 ± 0.5
F[C@]12C#[N+][CH-][C@H]1S2  36.0 ± 2.1
FC1=C=NC[C]S1  43.3 ± 0.5

CCC/C(=C/C[SiH3])CC  0.0
C/C=C(/CCC)C(C)[SiH3]  2.1 ± 0.6
CCC[C@H]1[C@H](C)[C@@]1(C)[SiH3]  6.9 ± 0.6
CCC[C@]1(CC)[SiH2][C@H]1C  12.9 ± 0.7